Calculated reactions and barriers (electronic energies, gas phase; reactants and products apart; closed-shell steps only; from a machine-learned potential, ±0.8 kcal/mol)

N(/[NH2:3])=[CH:4]/[Br:5].[C-]#[N+]C(=N)[C:2](F)=[C:1]=O>>[BrH:5].[C-]#[N+]C(=N)[C:2]1(F)[C:1](=O)[NH:3]N=[CH:4]1
broken N3–H6, C4–Br5; formed C1–N3, C2–C4, Br5–H6
activation energy 18 kcal/mol; ΔE = -41 kcal/mol

Br/C=N\[NH2:3].O=C=C(F)C([N+]#[C-:2])=[NH:1]>>O=C=C(F)/C(=N/[C:2][NH:3]/N=C\Br)[NH2:1]
broken N3–H4; formed N1–H4, C2–N3
activation energy 27 kcal/mol; ΔE = -7 kcal/mol

Br/C=N\[NH2:3].[C-]#[N+]C(=N)[C:2](F)=[C:1]=O>>[C-]#[N+]C(=N)[CH:2](F)[C:1](=O)[NH:3]/N=C\Br
broken N3–H4; formed C1–N3, C2–H4
activation energy 33 kcal/mol; ΔE = -44 kcal/mol

N/N=[CH:5]\Br.O=[C:4]=C(F)C(=[NH:1])[N+:2]#[C-:3]>>N/N=[C:5](\Br)[C:3][N:2]1C([NH2:1])=C(F)[C:4]1=O
broken C5–H6; formed N1–H6, N2–C4, C3–C5
activation energy 38 kcal/mol; ΔE = -5 kcal/mol

Br/C=N\[NH2:3].[C-]#[N+]C(C(F)=[C:2]=O)=[NH:1]>>[C-]#[N+]/C(=C(/F)[C:2](=O)[NH:3]/N=C\Br)[NH2:1]
broken N3–H4; formed N1–H4, C2–N3
activation energy 43 kcal/mol; ΔE = -44 kcal/mol


CC(C)/C([OH:1])=[CH:2]/Br>>CC(C)C(=[O:1])[CH2:2]Br
broken O1–H3; formed C2–H3
activation energy 64 kcal/mol; ΔE = -7 kcal/mol

C[CH:1](C)/[C:2]([OH:3])=[CH:4]/[Br:5]>>C[CH:1](C)[CH:4]=[C:2]=[O:3].[BrH:5]
broken C1–C2, O3–H6, C4–Br5; formed C1–C4, Br5–H6
activation energy 73 kcal/mol; ΔE = +16 kcal/mol

C[CH:1](C)/[C:2](=C/Br)[OH:3]>>C[C:1](C)=[C:2]=CBr.[OH2:3]
broken C1–H4, C2–O3; formed O3–H4
activation energy 92 kcal/mol; ΔE = +31 kcal/mol

C[CH:1](C)/[C:2](=C/Br)[OH:3]>>BrC=[C:2]=[O:3].C[CH2:1]C
broken C1–C2, O3–H4; formed C1–H4
activation energy 97 kcal/mol; ΔE = +28 kcal/mol